Easiest reactions found, calculated (gas phase, no zero-point energy; reactants and products apart; closed-shell steps only; machine-learned potential)

reaction, barrier, reaction energy (kcal/mol)
CCC1OC(=O)CS1>>CCC=O.O=C1CS1  58.6 ± 0.6  43.3 ± 0.6
CCC1OC(=O)CS1>>C/C=C/OC(=O)CS  71.0 ± 0.6  17.7 ± 0.6
CCC1OC(=O)CS1>>CCC(=O)SCC=O  73.7 ± 0.6  9.8 ± 0.6
CCC1OC(=O)CS1>>CCC1OC(O)=CS1  75.2 ± 0.6  23.9 ± 0.6
CCC1OC(=O)CS1>>CCCOC(=O)C=S  78.1 ± 2.1  20.6 ± 0.6
CCC1OC(=O)CS1>>CCC(=S)OC(C)=O  79.8 ± 2.1  8.7 ± 0.6
CCC(O)C#N.CCC=C=N>>CC[C@H](O)C(=N)[C@@H](C#N)CC  16.9 ± 0.8  -36.0 ± 0.8
CCC(O)C#N.CCC=C=N>>CC[C@H](C#N)/N=C/[C@@H](O)CC  30.1 ± 0.8  -31.4 ± 0.8
CCC(O)C#N.CCC=C=N>>CCC(O)=C=NC(C=N)CC  51.3 ± 0.8  4.1 ± 0.8
CCC1(SC)CN1>>[CH2-]/[NH+]=C(\CC)SC  45.6 ± 0.5  18.7 ± 0.5
CCC1(SC)CN1>>CCC1=NC1.CS  64.4 ± 0.5  27.9 ± 0.5
CCC1(SC)CN1>>CC/C(=N\C)SC  66.1 ± 0.5  -14.1 ± 0.5
CCC1(SC)CN1>>CCC1(SC)[CH-][NH2+]1  66.2 ± 0.5  50.3 ± 0.5
CCC1(SC)CN1>>C/C=C(\CN)SC  66.5 ± 0.5  -7.6 ± 0.5
CCC1(SC)CN1>>CCC(=S)CNC  73.0 ± 0.5  -6.2 ± 0.5
CCC1(SC)CN1>>CCC1(CC)NS1  96.4 ± 2.1  -3.9 ± 0.5
CNC(O)(S)C(C)=O>>C[NH2+]C(O)([S-])C(C)=O  25.6 ± 0.6  7.0 ± 0.6
CNC(O)(S)C(C)=O>>CNC(=S)C(C)=O.O  32.1 ± 0.6  -5.2 ± 0.6
CNC(O)(S)C(C)=O>>CN[C@]1(S)O[C@@]1(C)O  47.3 ± 0.6  18.7 ± 0.6
CNC(O)(S)C(C)=O>>C/C(O)=C(/O)S.C=N  64.9 ± 0.6  30.9 ± 0.6
CCCN=C=C=CBr>>CC/C=N\[C]/C=C/Br  54.7 ± 0.6  5.7 ± 0.6
CCCN=C=C=CBr>>C=C.C=NC=C=CBr  57.2 ± 0.6  25.1 ± 0.6
CC1COC(F)=C(Cl)C1>>C=C(C)CC(Cl)C(=O)F  59.1 ± 0.7  -9.7 ± 0.6
CC1COC(F)=C(Cl)C1>>CC1C=C=C(F)OC1.Cl  93.1 ± 0.6  56.5 ± 0.6
CSC(C)(F)C(C)=S>>C/C(F)=C(/C)S.C=S  37.7 ± 0.6  28.1 ± 0.6
CSC(C)(F)C(C)=S>>C/C(F)=C(\C)S.C=S  39.7 ± 0.6  28.3 ± 0.6
CSC(C)(F)C(C)=S>>C=C(SC)C(C)=S.F  53.2 ± 0.6  13.6 ± 0.6
CSC(C)(F)C(C)=S>>C=C(S)C(C)(F)SC  59.4 ± 0.6  1.5 ± 0.6
CSC(C)(F)C(C)=S>>CC(=S)C(C)=S.CF  83.1 ± 0.6  22.1 ± 0.6
CC(F)=C=S.CC(N)CS>>C[C@H](N)CS[C@@](C)(F)[C]S  29.2 ± 0.7  10.3 ± 0.7
C/N=C1\OC(C)N1C>>C/C=[N+](C)/C([O-])=N/C  31.2 ± 0.6  1.1 ± 0.6
C/N=C1\OC(C)N1C>>C/C=[N+](C)\C([O-])=N\C  34.5 ± 0.6  4.4 ± 0.6
C/N=C1\OC(C)N1C>>CC=O.CN=C=NC  40.7 ± 0.6  14.6 ± 0.6
C=CC#CC.C=CC(O)(Cl)Cl>>CC1=C=CCC(C(O)(Cl)Cl)C1  27.2 ± 0.8  -19.3 ± 0.8
C=CC#CC.C=CC(O)(Cl)Cl>>CC1=C=CCCC1C(O)(Cl)Cl  28.3 ± 0.8  -18.9 ± 0.8
C=CC#CC.C=CC(O)(Cl)Cl>>C=C=C(C=C)CCC(O)(Cl)Cl  32.3 ± 0.8  -27.1 ± 0.8
C=CC#CC.C=CC(O)(Cl)Cl>>C=C/C=C(\C)OC(Cl)(Cl)C=C  45.0 ± 0.8  -25.6 ± 0.8
C=CC#CC.C=CC(O)(Cl)Cl>>C=CC(Cl)(Cl)OCCC#CC  53.1 ± 0.8  -14.5 ± 0.8
C/C(CO)=N/OCN>>C/C(CO)=N/O.C=N  54.4 ± 0.6  21.4 ± 0.6
C/C(CO)=N/OCN>>C=N.CC(CO)N=O  60.9 ± 0.6  38.8 ± 0.6
N=C[C@H]1CO[C@@H](O)O1>>N=CC(O)COC=O  41.7 ± 0.6  -4.7 ± 0.6
N=C[C@H]1CO[C@@H](O)O1>>N=CC(CO)OC=O  42.6 ± 0.6  -4.4 ± 0.6
N=C[C@H]1CO[C@@H](O)O1>>N[C@H]1O[C@@H]2OC[C@H]1O2  52.2 ± 0.6  -5.7 ± 0.6
N=C[C@H]1CO[C@@H](O)O1>>N=CCC=O.O=CO  69.2 ± 0.6  -0.6 ± 0.6
N=C[C@H]1CO[C@@H](O)O1>>C#N.OC1OCCO1  90.0 ± 0.6  9.9 ± 0.6